Computed reactions, easiest found (gas phase, electronic energies; products apart; from a machine-learned potential, ±2 kJ/mol)

product, reaction energy, barrier (kJ/mol)

ClCC12CC1=CON2
C=C(C=O)C(=N)CCl	-348	28
Cl/C=C1\CC=CON1	-187	206

---

CSNC(=O)NSC
CS/N=C(/O)NSC	59	183  ([1,3] hydrogen shift)
C=S.CSNC(=N)O	124	208
CSN.CSN=C=O	110	216
CSNC(=N)OSC	99	242  ([1,3] shift of a group)